O=C1C=CC(=O)C(F)=C1 with 7 partners: lowest computed barriers found (electronic energies, gas phase; reactants and products apart; from a machine-learned potential, ±0.9 kcal/mol)

| partner | products | barrier (kcal/mol) | reaction energy (kcal/mol) |
|---|---|---|---|
| methylborane | CBC1CC(=O)C=C(F)C1=O | -2.1 | -30.7 |
| hydrogen bromide | O=C1C=CC(O)(Br)C=C1F | 17.3 | -4.5 |
| N,N-dimethylvinylamine | CN(C)[C@@H]1C[C@@H]2C(=O)C=C(F)C(=O)[C@@H]21 | 21.4 | -15.6 |
| performic acid | O=C1C(F)=CC(=O)[C@@H]2O[C@H]12.O=CO | 22.7 | -42.3 |
| hydrogen chloride | O=C1C=CC(O)(Cl)C=C1F | 23.7 | -2.1 |
| nitric acid | O=C1C(F)=CC(=O)[C@@H]2ON(O)O[C@H]12 | 31.8 | 3.5 |
| pyridine | O=C1C=C[C@@]2(C=C1F)O[C@@H]1C=C[C@H]2N=C1 | 37.9 | 22.0 |